Calculated relative energies of isomers, kcal/mol (gas phase, electronic energies; best shapes found; ±0.7 kcal/mol)

CC1(N)NN=C(/C=C/F)N1 < CC1(N)N=C(/C=C/F)NN1 < CC(=N)NNC(=N)/C=C/F < CC(=N)NNC(=N)/C=C\F < CC1(N)NNC(=C=CF)N1
0.0, 3.2, 7.8, 8.6, 29.4

C=C(C)C(=C)[SiH2]Cl < C=CCC(=C)[SiH2]Cl < C=C=CC(C)[SiH2]Cl < C=C1CC1(C)[SiH2]Cl < CC1=C(C[SiH2]Cl)C1
0.0, 5.4, 15.8, 18.0, 28.9

C=NOC(=O)CNC(C)=O < C=NOC1(O)CN=C(C)O1 < CC1(CN=O)NCC(=O)O1 < CC(=O)NCC(=O)CN=O < C=NOC(=O)CNC(=C)O
0.0, 11.6, 20.8, 21.1, 26.6

CN1C[C@H](O)[C@@H](F)C1 < CN(C)CC(F)C=O < CN(C)C/C(F)=C\O < CN(C)CC1(F)CO1
0.0, 12.4, 16.1, 27.2